Computed reactions, easiest found (gas phase, electronic energies; relative to separate molecules; products apart, ions in contact; closed-shell steps only; machine-learned potential)

C[C@@H]1C=C=CCO[C@@]1(F)C=O
  CC(C=C=CC=O)/C(F)=C\O   activation energy 59 ± 1 kcal/mol, ΔE = -6 ± 1 kcal/mol
  C=O.CC1=C(F)OCC=C=C1   activation energy 75 ± 1 kcal/mol, ΔE = 29 ± 1 kcal/mol
  CC1C=C=CCOC1=C=O.F   activation energy 75 ± 1 kcal/mol, ΔE = 23 ± 1 kcal/mol

---

C[C@@]1(Cl)[C@H](F)NC[C@@H]1C(N)N
  C[C@@]1(Cl)C=NC[C@@H]1C(N)N.F   activation energy 42 ± 1 kcal/mol, ΔE = 9 ± 1 kcal/mol
  C[C@@]1(Cl)[C@H](F)NC[C@@H]1C=N.N   activation energy 54 ± 1 kcal/mol, ΔE = 12 ± 1 kcal/mol

---

COCOC(=[OH+])C[Si](C)(C)C
  C=O.C=[O+]C(O)C[Si](C)(C)C   activation energy 55 ± 1 kcal/mol, ΔE = 44 ± 1 kcal/mol

---

CCSC(C)(Cl)C=O
  C/C(Cl)=C\O.CC=S   activation energy 46 ± 1 kcal/mol, ΔE = 30 ± 1 kcal/mol
  C/C(Cl)=C/O.CC=S   activation energy 48 ± 1 kcal/mol, ΔE = 25 ± 1 kcal/mol
  CCSC(C)=C=O.Cl   activation energy 52 ± 1 kcal/mol, ΔE = 15 ± 1 kcal/mol

---

CO[C@@]1(C(C)=O)C(=O)[C@@H]1C
  C/C=C(/OC)C(C)=O.[C-]#[O+]   activation energy 27 ± 2 kcal/mol, ΔE = -24 ± 1 kcal/mol
  C/C(O)=C1\C(=O)C1C.C=O   activation energy 67 ± 1 kcal/mol, ΔE = 20 ± 1 kcal/mol

---

CC(C)=CCC(C)(N)F
  CC(C)=C/C=C(/C)N.F   activation energy 43 ± 1 kcal/mol, ΔE = 15 ± 1 kcal/mol
  CC(=N)CC=C(C)C.F   activation energy 44 ± 1 kcal/mol, ΔE = 18 ± 1 kcal/mol
  C=CC(C)C.CC(=N)F   activation energy 62 ± 1 kcal/mol, ΔE = 22 ± 1 kcal/mol
  C=C(N)F.C=CC(C)C   activation energy 72 ± 1 kcal/mol, ΔE = 34 ± 1 kcal/mol
  C=C(F)CC=C(C)C.N   activation energy 80 ± 1 kcal/mol, ΔE = 27 ± 1 kcal/mol

---

O=C1C=NC(SC#CO)C1
  O=C1CC=NC1C(O)=C=S   activation energy 20 ± 1 kcal/mol, ΔE = -16 ± 1 kcal/mol
  O=C1C=[NH+]C(SC#C[O-])C1   activation energy 24 ± 1 kcal/mol, ΔE = 12 ± 2 kcal/mol
  O=C1C=CN=C1.OC=C=S   activation energy 39 ± 1 kcal/mol, ΔE = 17 ± 1 kcal/mol
  O=C1C=N[C@@H]2C[C@@]1(O)[C]S2   activation energy 47 ± 1 kcal/mol, ΔE = 1 ± 1 kcal/mol
  O=C1C=NC([S+]=C=C[O-])C1   activation energy 58 ± 1 kcal/mol, ΔE = 11 ± 1 kcal/mol
  C=NC(C=C=O)SC#CO   activation energy 82 ± 1 kcal/mol, ΔE = 27 ± 1 kcal/mol
  OC#CSC1CC(O)=C=N1   activation energy 85 ± 1 kcal/mol, ΔE = 70 ± 2 kcal/mol
  OC#CSC1=NC=C(O)C1   activation energy 97 ± 1 kcal/mol, ΔE = 8 ± 1 kcal/mol

---

C=N/N=C(\N=O)C1=C(O)C1C
  C=NN/C(N=O)=C1\C(=O)C1C   activation energy 20 ± 2 kcal/mol, ΔE = -9 ± 2 kcal/mol
  C=NN/C(N=O)=C1C(C)=C\1O   activation energy 55 ± 2 kcal/mol, ΔE = -10 ± 2 kcal/mol
  C=N/N=C(\N=O)C(=C=O)CC   activation energy 63 ± 2 kcal/mol, ΔE = -40 ± 2 kcal/mol
  C.C=N/N=C(\N=O)C1=CC1=O   activation energy 85 ± 2 kcal/mol, ΔE = 13 ± 2 kcal/mol

---

CCO/C(=N/C(=O)F)C(F)S
  CCOC1=N[C@@](O)(F)S[C@H]1F   activation energy 38 ± 1 kcal/mol, ΔE = 0 ± 1 kcal/mol
  CCOC(/N=C(\O)F)=C(\F)S   activation energy 39 ± 1 kcal/mol, ΔE = 22 ± 1 kcal/mol
  CCO/C(N=C=O)=C(\F)S.F   activation energy 44 ± 1 kcal/mol, ΔE = 24 ± 1 kcal/mol
  C=C.O=C(F)NC(=O)C(F)S   activation energy 47 ± 1 kcal/mol, ΔE = 9 ± 1 kcal/mol
  CCO/C(C=S)=N/C(=O)F.F   activation energy 51 ± 1 kcal/mol, ΔE = 13 ± 1 kcal/mol

---

O/C=C1\CC(O)N1
  N/C(=C/O)CC=O   activation energy 41 ± 1 kcal/mol, ΔE = -15 ± 1 kcal/mol
  O.O/C=C1\CC=N1   activation energy 63 ± 1 kcal/mol, ΔE = 16 ± 1 kcal/mol

---

C=CO/C=N/C.NCCC#CBr
  C/N=C/OCCC(Br)=C=CCN   activation energy 30 ± 1 kcal/mol, ΔE = -33 ± 1 kcal/mol
  C=COC(NC)C(Br)=C=CCN   activation energy 34 ± 1 kcal/mol, ΔE = -21 ± 1 kcal/mol

---

C#CC(C)(C=C)C(C)C
  C#C/C(C)=C/C.C=CC   activation energy 56 ± 1 kcal/mol, ΔE = 20 ± 1 kcal/mol
  C#C/C(C)=C\C.C=CC   activation energy 57 ± 1 kcal/mol, ΔE = 18 ± 1 kcal/mol
  C=C=C(C)C=C.C=CC   activation energy 59 ± 1 kcal/mol, ΔE = 19 ± 1 kcal/mol
  C#C.C=CC(=C)C(C)C   activation energy 100 ± 1 kcal/mol, ΔE = 24 ± 1 kcal/mol